Lowest calculated barriers found (gas phase, electronic energies; products apart; closed-shell steps only; machine-learned potential)

Start: NOC1(O)CNCO1
- NOC(=O)CNCO: energy change -22 ± 2 kJ/mol, activation energy 158 ± 2 kJ/mol
- NO.O=C1CNCO1: energy change 24 ± 2 kJ/mol, activation energy 174 ± 2 kJ/mol
- C=NCC(O)(O)ON: energy change 26 ± 2 kJ/mol, activation energy 200 ± 2 kJ/mol
- CNCOC(=O)ON: energy change -30 ± 2 kJ/mol, activation energy 331 ± 2 kJ/mol

---

Start: C=NC(=S)C(C)(O)OO
- CC(=O)O.OCN=C=S: energy change -314 ± 3 kJ/mol, activation energy 183 ± 9 kJ/mol
- CC(=O)OO.CN=C=S: energy change -63 ± 3 kJ/mol, activation energy 197 ± 3 kJ/mol
- C=NC(=S)C(C)=O.OO: energy change 79 ± 3 kJ/mol, activation energy 206 ± 3 kJ/mol
- C=C(O)OO.CN=C=S: energy change 58 ± 3 kJ/mol, activation energy 224 ± 3 kJ/mol
- C=NC(=S)C(=C)O.OO: energy change 93 ± 3 kJ/mol, activation energy 232 ± 3 kJ/mol
- C.C=NC(=S)C(=O)OO: energy change 41 ± 3 kJ/mol, activation energy 376 ± 3 kJ/mol

---

Start: CC[C@@]1(C)O[C@H](C)SC1(C)C
- C=C(C)[C@@](C)(CC)O[C@H](C)S: energy change 91 ± 3 kJ/mol, activation energy 289 ± 3 kJ/mol
- CC=O.CCC1(C)SC1(C)C: energy change 94 ± 3 kJ/mol, activation energy 291 ± 4 kJ/mol
- C=C(CC)OC(C)SC(C)C: energy change 95 ± 3 kJ/mol, activation energy 436 ± 3 kJ/mol
- C.C/C=C1\OC(C)SC1(C)C: energy change 77 ± 3 kJ/mol, activation energy 477 ± 3 kJ/mol